Calculated relative energies of isomers, kJ/mol (gas phase, electronic energies; best shapes found; from a machine-learned potential, ±3 kJ/mol)

CC(Br)c1occc1C[OH2+]  0
C[C@H](Br)C1=[O+]C=C[C@@H]1CO  17
C[C@H](Br)[C@]12OC[C@H]1CC=[O+]2  38
C[C@H](Br)C1=[O+]C[C@@H]2OC[C@H]12  62

C=C1C=C(CC)C1SC  0
C=C=C/C(=C/SC)CC  26
C#C/C=C(/CC)CSC  32

NCCC1=C(C=O)C(O)CO1  0
NCCC#C[C@H](O)[C@@H](O)C=O  138
NCCC(=C=CO)O/C=C\O  193

C1O[C@H]2N=N[C@H]2S1  0
O=CSC1C=NN1  3
S=COC1C=NN1  66